Calculated reaction path (electronic energies, gas phase; ±3 kJ/mol)

C=C(O)C(S)(/C=C/C)OCC → C/C=C/[C@@]1(OCC)S[C@]1(C)O

Reactant (Å):
C -0.91 -1.28 -2.96
C -0.70 -1.21 -1.64
O -0.48 -2.34 -0.92
C -0.55 0.07 -0.82
S -1.43 1.48 -1.57
C 0.91 0.45 -0.79
C 1.73 0.19 0.23
C 3.19 0.50 0.23
O -1.05 -0.28 0.46
C -1.20 0.77 1.41
C -1.26 0.13 2.78
H -1.04 -0.38 -3.54
H -0.93 -2.24 -3.44
H -0.62 -2.11 0.01
H -2.58 0.83 -1.78
H 1.29 0.90 -1.70
H 1.32 -0.28 1.12
H 3.44 1.18 1.04
H 3.50 0.96 -0.71
H 3.78 -0.41 0.38
H -0.37 1.47 1.33
H -2.12 1.32 1.19
H -2.07 -0.60 2.82
H -1.45 0.89 3.53
H -0.33 -0.37 3.01

Transition state (Å), 144 kJ/mol above it:
C -1.00 -1.06 -2.89
C -0.85 -1.19 -1.51
O -1.17 -2.26 -0.86
C -0.58 0.05 -0.69
S -1.71 1.31 -1.38
C 0.87 0.46 -0.82
C 1.80 0.27 0.12
C 3.22 0.71 -0.01
O -0.86 -0.37 0.64
C -1.14 0.67 1.58
C -1.19 0.04 2.95
H -0.27 -0.46 -3.40
H -1.38 -1.92 -3.43
H -1.24 -1.98 0.08
H -1.76 -0.01 -2.60
H 1.12 0.94 -1.76
H 1.51 -0.21 1.05
H 3.48 1.43 0.76
H 3.40 1.17 -0.98
H 3.90 -0.14 0.10
H -0.35 1.42 1.52
H -2.08 1.14 1.31
H -1.97 -0.72 2.99
H -1.42 0.80 3.70
H -0.24 -0.42 3.21

Product (Å), at -40 kJ/mol:
C -0.92 -0.88 -2.90
C -1.43 -0.58 -1.53
O -2.26 -1.58 -1.08
C -0.60 0.10 -0.50
S -1.93 1.18 -1.19
C 0.80 0.51 -0.78
C 1.83 0.23 0.02
C 3.24 0.63 -0.25
O -0.83 -0.41 0.77
C -0.92 0.58 1.80
C -0.93 -0.14 3.12
H -0.32 -0.07 -3.29
H -0.33 -1.80 -2.87
H -2.28 -1.50 -0.12
H -1.77 -1.04 -3.56
H 0.96 1.06 -1.70
H 1.63 -0.31 0.94
H 3.61 1.32 0.51
H 3.33 1.12 -1.22
H 3.90 -0.23 -0.25
H -0.07 1.26 1.73
H -1.83 1.16 1.65
H -1.76 -0.84 3.17
H -1.04 0.57 3.94
H -0.01 -0.70 3.27

Bond lengths, start to saddle to product (Å; atoms in order): S5-H15 1.34, 1.80, 3.25; C1-H15 2.93, 1.33, 1.09; C2-S5 2.79, 2.65, 1.86